Calculated reaction energies (gas phase, electronic energies; reactants and products apart; closed-shell steps only; ±0.03 eV)

{
  "reactant": "CN1C=C1N=O.NCOC#CO",
  "reactions_ev": [
    {
      "product": "C=N.CN1/C(=N/O)C1C(O)=C=O",
      "reaction_energy": -3.8
    }
  ]
}

* * *

{
  "reactant": "CCC1=CC1(N)F",
  "reactions_ev": [
    {
      "product": "CCC1=CC1=N.F",
      "reaction_energy": 0.66,
      "type": "loss of hydrogen fluoride"
    },
    {
      "product": "CCC1=C(N)C1F",
      "reaction_energy": -0.06,
      "type": "[1,3] shift of a group"
    },
    {
      "product": "C/C=C1C=C\\1F.N",
      "reaction_energy": 1.66,
      "type": "loss of ammonia"
    }
  ]
}

* * *

{
  "reactant": "C=NC(O)C1=C(C)CC[SiH2]1",
  "reactions_ev": [
    {
      "product": "C[C@@]12CC[SiH2][C@@H]1C(O)=NC2",
      "reaction_energy": -1.38
    },
    {
      "product": "C=NC(O)C(=[SiH2])/C(C)=C\\C",
      "reaction_energy": 1.8
    }
  ]
}